Calculated reaction energies (gas phase, no zero-point energy; products apart; ±2 kJ/mol)

reactant: CPC(C)(C)C=N
product: C=P.CC(C)=CN
reaction energy: 132 kJ/mol